Computed reactions, easiest found (gas phase, electronic energies; reactants and products apart; closed-shell steps only)

**N#CC1CCC1.O=COO**

| product | barrier (kcal/mol) | reaction energy (kcal/mol) | kind |
|---|---|---|---|
| O=CO/C(=N\O)C1CCC1 | 44.7 ± 0.7 | -31.6 ± 0.7 |  |
| OOC(O)N=C=C1CCC1 | 50.7 ± 0.7 | 27.8 ± 0.7 | addition |
| N#CC(CCCO)OC=O | 64.2 ± 2.2 | -73.2 ± 0.7 |  |
| N#CC1(C(O)OO)CCC1 | 74.2 ± 0.7 | -4.3 ± 0.7 | addition |
| O=C(/N=C/C1CCC1)OO | 85.8 ± 0.8 | -7.5 ± 0.7 | addition |


**N#CC#N.c1c[nH]cn1**

| product | barrier (kcal/mol) | reaction energy (kcal/mol) | kind |
|---|---|---|---|
| N#CC1=N[C@@H]2N=C[C@H]1N2 | 31.0 ± 0.6 | 16.4 ± 0.6 | [4+2] cycloaddition |
| N#CC1=N[C@@H]2C=N[C@H]1N2 | 31.1 ± 0.6 | 16.3 ± 0.6 | [4+2] cycloaddition |
| N#CC(=N)C1C=NC=N1 | 48.1 ± 0.6 | 2.7 ± 0.6 | addition |
| N#CC(=N)n1ccnc1 | 54.2 ± 0.6 | -12.8 ± 0.6 | addition |


**CCC(C)(C)C(N)(F)OC**

| product | barrier (kcal/mol) | reaction energy (kcal/mol) | kind |
|---|---|---|---|
| CCC(C)(C)C(=N)OC.F | 31.3 ± 0.7 | 6.5 ± 0.7 | loss of hydrogen fluoride |
| CCC(C)(C)C(=N)F.CO | 57.0 ± 0.7 | 15.2 ± 0.7 | loss of methanol |
| C.C/C=C(/C)C(N)(F)OC | 95.3 ± 2.1 | 20.6 ± 0.7 | loss of methane |
| CCC(C)C.COC(=N)F | 103.2 ± 0.7 | 14.7 ± 0.7 |  |
| C=C(C)CC.COC(N)F | 111.8 ± 0.7 | 23.9 ± 0.7 |  |


**CCNPN.CN/C(C)=C/Cl**

| product | barrier (kcal/mol) | reaction energy (kcal/mol) | kind |
|---|---|---|---|
| CCN(PN)C(C)(CCl)NC | 48.9 ± 0.8 | -13.4 ± 0.8 | addition |


**C[Si](C)(C)C#N.S**

| product | barrier (kcal/mol) | reaction energy (kcal/mol) | kind |
|---|---|---|---|
| C[Si](C)(C)C(=N)S | 46.7 ± 0.5 | 4.9 ± 0.5 | addition |
| C.C[Si](C)(S)C#N | 58.7 ± 0.5 | -14.9 ± 0.5 |  |


**C/N=C1\CN2NN12**

| product | barrier (kcal/mol) | reaction energy (kcal/mol) | kind |
|---|---|---|---|
| C/N=C1\CN=[NH+][N-]1 | 18.3 ± 2.1 | -46.9 ± 0.6 | ring opening |
| C=C([N-]C)[N+]1=NN1 | 42.3 ± 2.1 | 40.3 ± 2.1 | ring opening |


**F.N#Cc1ccc(C#N)cc1**

| product | barrier (kcal/mol) | reaction energy (kcal/mol) | kind |
|---|---|---|---|
| N#Cc1ccc(C(=N)F)cc1 | 47.0 ± 0.8 | -6.0 ± 0.8 | addition |
| N#CC1=CC=C(C#N)C(F)C1 | 66.0 ± 0.8 | 19.6 ± 0.8 | addition |
| N#CC1=C[C@@H](F)[C@H](C#N)C=C1 | 69.2 ± 0.8 | 26.1 ± 0.8 | addition |
| N#CC1=CCC(F)(C#N)C=C1 | 69.9 ± 0.8 | 26.5 ± 0.8 | addition |
| N#C[C@H]1C=C[C@@](F)(C#N)C=C1 | 77.9 ± 0.8 | 32.5 ± 0.8 | addition |


**CCO.N#CC=O**

| product | barrier (kcal/mol) | reaction energy (kcal/mol) | kind |
|---|---|---|---|
| CCOC(O)C#N | 31.4 ± 0.5 | -17.7 ± 0.5 | addition |
| CCOC=O.[C-]#[NH+] | 37.0 ± 0.5 | -3.5 ± 0.5 |  |
| CCOC(=N)C=O | 50.2 ± 0.5 | -20.4 ± 0.5 | addition |